Easiest reactions found, calculated (gas phase, no zero-point energy; reactants and products apart; closed-shell steps only)

**C=C[C@]1(C)OCOC[C@@H]1C**

| product | reaction energy (kJ/mol) | barrier (kJ/mol) | kind |
|---|---|---|---|
| C/C=C(\C)C(C)COC=O | -63 ± 2 | 248 ± 2 |  |
| C[C@H]1CO[C@@H]2O[C@@]1(C)[C@H]2C | -11 ± 2 | 275 ± 9 |  |
| C=C/C(C)=C(/C)COCO | 42 ± 2 | 334 ± 2 |  |
| C=C[C@]1(C)OCC[C@H]1CO | -2 ± 2 | 432 ± 2 |  |
| C[C@H]1CO[C@H]2CC[C@]1(C)O2 | -96 ± 2 | 443 ± 2 |  |

**C=C[C@@]1(OC)C[C@@H](O)C1**

| product | reaction energy (kJ/mol) | barrier (kJ/mol) | kind |
|---|---|---|---|
| C=CC1=CC(O)C1.CO | 71 ± 2 | 305 ± 2 | loss of methanol |
| C=CC(C)(CC=O)OC | -50 ± 2 | 326 ± 2 |  |
| C=C=C1CC(O)C1.CO | 126 ± 2 | 331 ± 2 | loss of methanol |

**C#COC1CC1=O**

| product | reaction energy (kJ/mol) | barrier (kJ/mol) | kind |
|---|---|---|---|
| O=C=CCC=C=O | -274 ± 1 | 106 ± 2 |  |
| C=CC(=O)C=C=O | -324 ± 1 | 111 ± 1 |  |
| C=C=O.O=C1C=C1 | -85 ± 1 | 122 ± 1 | loss of ketene |
| O=C=COC1=CC1 | -12 ± 1 | 184 ± 1 | [3,3] sigmatropic shift |

**N/C(=C\O)COC(=S)S**

| product | reaction energy (kJ/mol) | barrier (kJ/mol) | kind |
|---|---|---|---|
| C=C(N)C(O)SC(=O)S | -48 ± 3 | 107 ± 3 | [3,3] sigmatropic shift |
| N/C(=C\O)CO.S=C=S | -7 ± 3 | 160 ± 3 |  |

**CP1CC1C#N.N#CB1CO1**

| product | reaction energy (kJ/mol) | barrier (kJ/mol) | kind |
|---|---|---|---|
| CP1C(C#N)C[B-]2(C#N)C[O+]12 | -152 ± 3 | 74 ± 3 |  |
| CP1CC1=C=NC(=N)B1CO1 | 130 ± 3 | 205 ± 3 | addition |
| CP1N=C(B2CO2)CC1C#N | -107 ± 3 | 297 ± 3 |  |

**C[C@H]1OC=C2C[C@@H]2[C@@H](F)O1**

| product | reaction energy (kJ/mol) | barrier (kJ/mol) | kind |
|---|---|---|---|
| C=CO[C@H](F)[C@H]1C/C1=C/O | 35 ± 3 | 243 ± 3 |  |
| C=C(C=O)/C=C/F.CC=O | -27 ± 3 | 245 ± 3 | loss of acetaldehyde |
| C=CO/C=C1/C[C@@H]1[C@H](O)F | 41 ± 3 | 258 ± 3 |  |
| C=CO[C@H](F)[C@H]1C[C@H]1C=O | -43 ± 3 | 262 ± 3 |  |
| CC1OC=C2CC2=CO1.F | 105 ± 3 | 266 ± 3 | loss of hydrogen fluoride |